Computed reactions and their energies (gas phase, electronic energies; reactants and products apart; closed-shell steps only)

Start: C=C([SiH3])SN.CC#COPC
  C=C=C(OPC)C(C)([SiH3])SN   ΔE -123 ± 3 kJ/mol
  CPO/C(N)=C(\C)CC([SiH3])=S   ΔE -229 ± 3 kJ/mol

Start: C=C1CCCOC(Cl)(Cl)O1
  C=CCC(=C)OC(O)(Cl)Cl   ΔE 54 ± 3 kJ/mol
  C=C=CCCOC(O)(Cl)Cl   ΔE 96 ± 3 kJ/mol
  C#CCCCOC(O)(Cl)Cl   ΔE 95 ± 3 kJ/mol
  O=C(Cl)Cl.O=C1CCCC1   ΔE -71 ± 3 kJ/mol
  C=COC(Cl)(Cl)OC(=C)C   ΔE 86 ± 3 kJ/mol

Start: OC1=CB1.OC1CON1
  C#CO.OC1COBN1   ΔE -403 ± 3 kJ/mol

Start: N=COC(=O)N=O
  C#N.O=NC(=O)O   ΔE 12 ± 9 kJ/mol
  N=CN=O.O=C=O   ΔE -81 ± 9 kJ/mol
  N=C=O.O=C=NO   ΔE -78 ± 2 kJ/mol